Calculated start, saddle point and product (electronic energies, gas phase; machine-learned potential, ±3 kJ/mol)

C[C@H]1OCC(N)(N)C(=O)[C@H]1C → C[C@H]1OCC(=N)C(=O)[C@H]1C.N (loss of ammonia)

25
reactant, positions in Å
C -1.62 -2.17 -0.14
C -0.59 -1.08 -0.33
O -1.25 0.05 -0.90
C -0.34 0.91 -1.55
C 0.93 1.20 -0.73
N 2.02 0.36 -1.21
N 1.24 2.61 -0.86
C 0.75 0.74 0.72
O 1.16 1.42 1.63
C 0.10 -0.62 0.96
C -0.84 -0.53 2.16
H -2.00 -2.49 -1.11
H -2.46 -1.80 0.45
H -1.18 -3.02 0.37
H 0.18 -1.42 -1.03
H -0.04 0.49 -2.52
H -0.88 1.84 -1.74
H 2.87 0.57 -0.69
H 2.21 0.61 -2.18
H 0.45 3.17 -0.55
H 2.00 2.84 -0.23
H 0.91 -1.31 1.19
H -1.71 0.09 1.92
H -1.18 -1.51 2.46
H -0.32 -0.07 2.99

25
transition state, 228 kJ/mol above the reactant
C -1.47 -2.33 -0.02
C -0.53 -1.18 -0.27
O -1.30 -0.14 -0.87
C -0.53 0.90 -1.45
C 0.86 1.02 -0.82
N 1.87 0.29 -1.55
N 1.42 2.43 -1.01
C 0.86 0.66 0.65
O 1.44 1.35 1.47
C 0.12 -0.61 1.00
C -0.88 -0.31 2.11
H -1.81 -2.75 -0.96
H -2.34 -2.01 0.55
H -0.95 -3.12 0.54
H 0.26 -1.48 -0.96
H -0.38 0.74 -2.52
H -1.10 1.82 -1.29
H 2.57 -0.06 -0.90
H 2.15 1.79 -1.68
H 0.79 3.15 -1.36
H 1.84 2.72 -0.13
H 0.87 -1.32 1.37
H -1.69 0.31 1.73
H -1.31 -1.22 2.51
H -0.38 0.22 2.92

25
product, 35 kJ/mol relative to the reactant
C -2.05 -2.01 0.25
C -0.74 -1.42 -0.23
O -1.04 -0.42 -1.19
C 0.07 -0.11 -1.99
C 1.31 0.19 -1.19
N 2.35 0.66 -1.76
N 0.71 2.97 -0.04
C 1.31 -0.11 0.30
O 2.28 0.20 0.97
C 0.10 -0.80 0.89
C -0.67 0.23 1.73
H -2.54 -2.53 -0.57
H -2.71 -1.22 0.60
H -1.88 -2.71 1.07
H -0.15 -2.20 -0.71
H 0.30 -0.94 -2.67
H -0.19 0.76 -2.59
H 3.08 0.77 -1.05
H 1.15 3.08 -0.95
H 0.33 3.87 0.21
H 1.45 2.77 0.61
H 0.48 -1.58 1.55
H -1.10 0.99 1.09
H -1.46 -0.26 2.29
H 0.01 0.70 2.44

Bond lengths, start to saddle to product (Å; atoms in order): C5-N7 1.45, 1.53, 3.06; N6-H19 1.01, 1.54, 2.82; N7-H19 2.59, 1.18, 1.01


C[C@@H]1SC[C@]12O[C@]2(C)S → CC(=S)[C@]1(O)CS[C@H]1C

19
reactant, positions in Å
C 1.34 2.07 -0.42
C -0.02 1.46 -0.17
S -0.78 1.91 1.45
C -0.24 0.19 1.76
C 0.01 0.00 0.28
O 1.01 -0.90 -0.20
C -0.36 -1.16 -0.54
C -0.97 -2.39 0.06
S -0.80 -0.99 -2.27
H 1.78 1.64 -1.32
H 2.01 1.87 0.42
H 1.26 3.14 -0.55
H -0.71 1.64 -1.00
H -1.00 -0.45 2.20
H 0.68 0.14 2.34
H -2.05 -2.38 -0.07
H -0.73 -2.45 1.12
H -0.56 -3.27 -0.43
H 0.04 0.02 -2.53

19
transition state, 146 kJ/mol above the reactant
C 1.16 2.15 -0.57
C -0.15 1.46 -0.23
S -0.80 1.86 1.45
C -0.09 0.19 1.70
C -0.02 0.01 0.20
O 1.05 -0.85 -0.33
C -0.54 -1.13 -0.55
C -1.07 -2.36 0.11
S -0.61 -0.91 -2.30
H 1.53 1.79 -1.53
H 1.91 1.95 0.20
H 1.01 3.22 -0.63
H -0.89 1.60 -1.01
H -0.73 -0.50 2.23
H 0.90 0.22 2.15
H -2.16 -2.29 0.11
H -0.72 -2.45 1.14
H -0.78 -3.24 -0.45
H 0.87 -0.66 -1.55

19
product, -59 kJ/mol relative to the reactant
C 0.95 2.20 -0.32
C -0.08 1.14 -0.00
S -0.59 1.07 1.76
C 0.33 -0.50 1.58
C 0.48 -0.33 0.06
O 1.82 -0.43 -0.31
C -0.42 -1.22 -0.77
C -1.82 -1.42 -0.28
S 0.12 -1.89 -2.15
H 1.27 2.12 -1.36
H 1.82 2.10 0.32
H 0.52 3.19 -0.16
H -0.94 1.24 -0.66
H -0.22 -1.38 1.91
H 1.30 -0.46 2.07
H -2.22 -0.52 0.18
H -1.81 -2.19 0.50
H -2.47 -1.76 -1.08
H 1.85 -0.87 -1.18

Bond lengths, start to saddle to product (Å; atoms in order): O6-C7 1.43, 1.63, 2.42; S9-H19 1.34, 1.67, 2.23; O6-H19 2.68, 1.24, 0.97


CC[C@]1(Br)C[C@]1(C)NO → C=C(CC)/C(C)=[NH+]/O.[Br-] (loss of bromide)

21
reactant, positions in Å
C 0.34 -2.60 -1.20
C -0.51 -1.42 -0.73
C 0.26 -0.13 -0.66
Br 0.84 0.42 -2.42
C 1.20 0.12 0.48
C -0.04 0.98 0.32
C 0.12 2.42 -0.05
N -1.17 0.78 1.19
O -0.79 1.22 2.51
H -0.24 -3.52 -1.18
H 1.20 -2.73 -0.54
H 0.71 -2.44 -2.21
H -1.38 -1.29 -1.38
H -0.89 -1.66 0.27
H 2.16 0.59 0.28
H 1.21 -0.62 1.27
H -0.73 2.75 -0.65
H 1.03 2.59 -0.62
H 0.17 3.02 0.86
H -1.33 -0.21 1.33
H -1.43 1.91 2.69

21
transition state, 204 kJ/mol above the reactant
C 0.18 -2.45 -1.43
C -0.56 -1.24 -0.86
C 0.37 -0.14 -0.37
Br 1.07 0.66 -2.24
C 1.52 -0.42 0.47
C -0.18 1.00 0.39
C -0.31 2.41 -0.05
N -0.69 0.61 1.57
O -0.58 1.53 2.64
H -0.53 -3.24 -1.67
H 0.90 -2.83 -0.71
H 0.71 -2.18 -2.34
H -1.27 -0.84 -1.58
H -1.13 -1.56 0.02
H 2.45 -0.74 0.00
H 1.63 0.08 1.42
H -1.06 2.48 -0.84
H 0.63 2.75 -0.48
H -0.59 3.04 0.78
H -0.37 -0.31 1.86
H -1.47 1.58 2.99

21
product, 71 kJ/mol relative to the reactant
C 0.20 -2.36 -1.43
C -0.48 -1.11 -0.88
C 0.32 -0.39 0.16
Br 1.25 1.59 -2.50
C 1.58 -0.72 0.52
C -0.25 0.85 0.70
C -1.03 1.75 -0.13
N 0.03 1.12 1.94
O -0.24 2.34 2.51
H -0.45 -2.84 -2.15
H 0.42 -3.08 -0.64
H 1.12 -2.09 -1.94
H -0.61 -0.40 -1.70
H -1.47 -1.36 -0.48
H 2.06 -1.58 0.11
H 2.18 -0.07 1.15
H -1.82 1.20 -0.64
H -0.31 2.01 -0.97
H -1.40 2.62 0.39
H 0.64 0.52 2.48
H -1.01 2.20 3.08

Bond lengths, start to saddle to product (Å; atoms in order): C3-Br4 1.93, 2.15, 3.44; C5-C6 1.51, 2.22, 2.41